Lowest calculated barriers found (electronic energies, gas phase; relative to separate molecules; products apart, ions in contact; closed-shell steps only)

C[C@@](O)(F)/N=N/[C@H](O)Cl
→ CC(O)(F)/N=N/C=O.Cl: activation energy 44.1 ± 0.7 kcal/mol; ΔE = 11.2 ± 0.6 kcal/mol  (loss of hydrogen chloride)
→ CC(=O)/N=N/C(O)Cl.F: activation energy 49.3 ± 0.6 kcal/mol; ΔE = 10.9 ± 0.6 kcal/mol  (loss of hydrogen fluoride)

S=NCC1N=CN1S
→ S=NC/C=N/C=N/S: activation energy 19.9 ± 2.1 kcal/mol; ΔE = -9.7 ± 2.1 kcal/mol  (ring opening)
→ C=NSC1N=CN1S: activation energy 29.6 ± 2.1 kcal/mol; ΔE = -11.4 ± 2.1 kcal/mol  ([3,3] sigmatropic shift)

CC[C@@H](N=O)N[C@H](C)Br
→ C/C=[NH+]/C(CC)N=O.[Br-]: activation energy 23.2 ± 0.7 kcal/mol; ΔE = 9.2 ± 0.7 kcal/mol  (dissociation)
→ CC(=N)Br.CC/C=N/O: activation energy 38.3 ± 0.7 kcal/mol; ΔE = -1.5 ± 0.6 kcal/mol

C/C(PO)=C1\N=CCN1O
→ C/C(=P\O)C1=NCC=N1.O: activation energy 32.9 ± 0.7 kcal/mol; ΔE = -35.3 ± 0.7 kcal/mol  (loss of water)
→ C/C(PO)=C1\[N-]C=C[NH+]1O: activation energy 67.0 ± 0.7 kcal/mol; ΔE = 28.2 ± 0.7 kcal/mol  ([1,2] hydrogen shift)
→ CC(C1=NCC=N1)=[PH](O)O: activation energy 68.4 ± 2.1 kcal/mol; ΔE = -58.4 ± 0.7 kcal/mol  ([1,4] shift of a group)
→ CC(=P)C1=NC(O)CN1O: activation energy 87.0 ± 0.7 kcal/mol; ΔE = 11.7 ± 0.7 kcal/mol  ([1,5] shift of a group)
→ C=C(PO)C1=NCCN1O: activation energy 88.5 ± 0.7 kcal/mol; ΔE = -4.7 ± 0.7 kcal/mol  ([1,5] hydrogen shift)
→ C/C=N\C1=NO[PH](O)=C1C: activation energy 107.2 ± 0.7 kcal/mol; ΔE = -13.9 ± 0.7 kcal/mol

C=CN1C=C1C.FC1C=N1
→ CC1=CN=CC[C@@H]2[C@@H](F)N12: activation energy 16.6 ± 2.1 kcal/mol; ΔE = -102.2 ± 0.7 kcal/mol
→ C=CN1C(=C)[C@@H]1N1C[C@H]1F: activation energy 21.6 ± 0.7 kcal/mol; ΔE = -53.8 ± 0.7 kcal/mol  (addition)

CC[C@@H]1C[C@@](C)(C=O)S1
→ C/C=C/CC(C)(S)C=O: activation energy 56.2 ± 2.1 kcal/mol; ΔE = 5.0 ± 0.6 kcal/mol
→ CCC(=S)C/C(C)=C\O: activation energy 59.0 ± 2.1 kcal/mol; ΔE = 7.7 ± 0.6 kcal/mol

C=C(CO)C(CO)N(C)N
→ C/C(=C/CO)CO.C=NN: activation energy 49.2 ± 0.7 kcal/mol; ΔE = 9.1 ± 0.7 kcal/mol

C=CC(=O)N[C@@]1(O)C[C@H]1C
→ C=CC(=N)O.CC1CC1=O: activation energy 38.1 ± 0.7 kcal/mol; ΔE = 37.8 ± 0.7 kcal/mol
→ C=CC(=O)/N=C(\O)C(C)C: activation energy 50.9 ± 2.1 kcal/mol; ΔE = -20.3 ± 0.7 kcal/mol
→ C=CC(=O)NC(=O)C(C)C: activation energy 62.0 ± 2.1 kcal/mol; ΔE = -21.6 ± 0.7 kcal/mol
→ C=CC(=O)/N=C1/CC1C.O: activation energy 62.5 ± 0.7 kcal/mol; ΔE = 34.8 ± 0.7 kcal/mol  (loss of water)
→ C=CC(=O)/N=C1\CC1C.O: activation energy 63.0 ± 0.7 kcal/mol; ΔE = 34.1 ± 0.7 kcal/mol  (loss of water)
→ C=CC(=N)O.CC1C=C1O: activation energy 74.1 ± 0.7 kcal/mol; ΔE = 59.8 ± 0.7 kcal/mol
→ C=CC(=O)NC(=O)CCC: activation energy 74.2 ± 0.7 kcal/mol; ΔE = -25.0 ± 0.7 kcal/mol

BN[C@@]12O[C@@H]1C[C@H]2C
→ BN[C-]1[O+]=CCC1C: activation energy 42.0 ± 2.1 kcal/mol; ΔE = 18.4 ± 2.1 kcal/mol  (ring opening)
→ BNC1=C(C)CC1O: activation energy 55.0 ± 0.6 kcal/mol; ΔE = -14.4 ± 0.6 kcal/mol
→ BN[C@@]1(O)C=C[C@H]1C: activation energy 66.2 ± 0.6 kcal/mol; ΔE = -10.9 ± 0.6 kcal/mol

C[C@@H]1C[C@H](C)S1.N=C1OC1=C=O
→ C[C@@H]1S[C@H](C)[C@H]1[C@@]1([C]O)OC1=N: activation energy 61.2 ± 0.9 kcal/mol; ΔE = 3.8 ± 0.8 kcal/mol  (addition)

CCC(N)C(=O)C(C)(C)[SiH3]
→ CCC(N)C(O[SiH3])=C(C)C: activation energy 30.8 ± 0.8 kcal/mol; ΔE = -11.4 ± 0.7 kcal/mol  ([1,3] shift of a group)
→ C=C.CC(C)([SiH3])/C(O)=C\N: activation energy 64.5 ± 0.7 kcal/mol; ΔE = 42.8 ± 0.7 kcal/mol  (loss of ethylene)
→ CC/C(N)=C(\O)C(C)(C)[SiH3]: activation energy 70.8 ± 0.7 kcal/mol; ΔE = 14.9 ± 0.7 kcal/mol  ([1,3] hydrogen shift)
→ CCCC(=O)C(C)(C)[SiH2]N: activation energy 82.7 ± 0.7 kcal/mol; ΔE = -29.1 ± 0.7 kcal/mol
→ CC(C)[SiH3].CCC=N.[C-]#[O+]: activation energy 86.2 ± 0.7 kcal/mol; ΔE = 25.4 ± 0.7 kcal/mol

CNC(NC)=C(C)O
→ C[N-]/C([NH2+]C)=C(\C)O: activation energy 51.6 ± 0.6 kcal/mol; ΔE = 40.2 ± 0.6 kcal/mol  ([1,3] hydrogen shift)
→ C.CNC(=C=O)NC: activation energy 93.9 ± 0.6 kcal/mol; ΔE = 27.8 ± 0.6 kcal/mol  (loss of methane)